Isomers, calculated energies in kcal/mol (gas phase, no zero-point energy; best shapes found; from a machine-learned potential, ±0.4 kcal/mol)

C/N=C1/CSC1F ≈ CN/C(C=S)=C\F < CNC1=CSC1F < CN=C=CSCF < C=[NH+][C-]1CSC1F
0.0, 0.0, 6.7, 12.3, 30.8

COC(=O)C(O)CC(C)=O < C=C(O)CC(O)C(=O)OC < C=C1C[C@H](O)[C@@](O)(OC)O1 < CO[C@]1(O)OC(C)=C[C@@H]1O < CO[C@]1(O)O[C@@H]1CC(C)=O
0.0, 8.8, 17.7, 18.7, 32.5